Calculated reactions, lowest barriers found (electronic energies, gas phase; relative to the pair in contact; products in contact; machine-learned potential, ±0.6 kcal/mol)

Reactions of CC(=O)[O-].OCBr
- C=O.CC(=O)O.[Br-]: barrier 0.5 kcal/mol, reaction energy -3.7 kcal/mol

Reactions of C=CCCBr.[OH-]
- C=CC=C.O.[Br-]: barrier 3.2 kcal/mol, reaction energy -42.6 kcal/mol
- C=CCCO.[Br-]: barrier 3.9 kcal/mol, reaction energy -54.9 kcal/mol
- C=CC[CH-]Br.O: barrier 6.1 kcal/mol, reaction energy 3.8 kcal/mol
- O.[CH-]=CCCBr: barrier 10.8 kcal/mol, reaction energy 10.1 kcal/mol
- C=[C-]CCBr.O: barrier 12.0 kcal/mol, reaction energy 11.2 kcal/mol
- [CH2-]C(O)CCBr: barrier 14.0 kcal/mol, reaction energy 9.2 kcal/mol
- OC[CH-]CCBr: barrier 16.6 kcal/mol, reaction energy 14.7 kcal/mol

Reactions of CC(=O)NCBr.[Cl-]
- C=NC(C)=O.Cl.[Br-]: barrier 24.7 kcal/mol, reaction energy 15.4 kcal/mol
- CC(=N)[O-].ClCBr: barrier 98.9 kcal/mol, reaction energy 52.8 kcal/mol

Reactions of BrCc1ccco1.[CH2-]C#N
- N#CCCc1ccco1.[Br-]: barrier 3.5 kcal/mol, reaction energy -59.1 kcal/mol
- C=C=NCc1ccco1.[Br-]: barrier 9.3 kcal/mol, reaction energy -23.1 kcal/mol
- C=C1C=CC(CC#N)O1.[Br-]: barrier 13.2 kcal/mol, reaction energy -41.1 kcal/mol
- BrCc1[c-]cco1.CC#N: barrier 19.1 kcal/mol, reaction energy 12.4 kcal/mol

Reactions of CS(=O)CBr.[CH2-]C#N
- C/S([O-])=C\Br.CC#N: barrier 8.8 kcal/mol, reaction energy -1.1 kcal/mol
- CS(=O)CCC#N.[Br-]: barrier 11.3 kcal/mol, reaction energy -63.0 kcal/mol
- C=S([O-])CBr.CC#N: barrier 16.4 kcal/mol, reaction energy 2.2 kcal/mol
- C=S=O.CCC#N.[Br-]: barrier 26.3 kcal/mol, reaction energy -46.5 kcal/mol
- CS[O-].N#CCCBr: barrier 30.8 kcal/mol, reaction energy -21.6 kcal/mol
- CS(=O)CC#N.[CH2-]Br: barrier 42.0 kcal/mol, reaction energy 14.2 kcal/mol
- C=O.CSCBr.[C-]#N: barrier 62.3 kcal/mol, reaction energy -16.2 kcal/mol

Reactions of COCBr.[CH2-]C#N
- COCCC#N.[Br-]: barrier 3.3 kcal/mol, reaction energy -56.7 kcal/mol
- C=O.CCC#N.[Br-]: barrier 43.9 kcal/mol, reaction energy -58.1 kcal/mol